Calculated start, saddle point and product (gas phase, electronic energies; from a machine-learned potential, ±2 kJ/mol)

C#CCOC(C)=O → C=C=COC(C)=O ([3,3] sigmatropic shift)

Start (Å)
C 0.434 0.980 -2.836
C 0.464 1.191 -1.651
C 0.511 1.442 -0.213
O 0.601 0.221 0.532
C -0.572 -0.434 0.689
C -0.378 -1.704 1.459
O -1.621 -0.016 0.276
H 0.391 0.795 -3.879
H 1.407 1.997 0.047
H -0.371 1.996 0.099
H 0.565 -2.171 1.197
H -0.356 -1.467 2.523
H -1.210 -2.371 1.265

Saddle point (Å), 184 kJ/mol above the start
C -0.232 0.655 -1.923
C 0.569 1.580 -1.525
C 1.032 1.631 -0.180
O 0.485 0.415 0.781
C -0.290 -0.465 0.287
C -0.690 -1.581 1.198
O -0.734 -0.501 -0.894
H -0.738 0.354 -2.818
H 2.097 1.480 -0.045
H 0.676 2.474 0.402
H 0.033 -2.388 1.080
H -0.672 -1.245 2.228
H -1.671 -1.950 0.917

Product (Å), +10 kJ/mol from the start
C -0.147 0.507 -1.381
C 0.655 1.451 -0.961
C 1.445 2.464 -0.721
O 0.314 0.012 1.261
C -0.374 -0.739 0.632
C -1.005 -1.997 1.148
O -0.673 -0.571 -0.683
H -0.500 0.483 -2.400
H 2.516 2.375 -0.841
H 1.052 3.405 -0.360
H -0.333 -2.829 0.941
H -1.137 -1.913 2.221
H -1.950 -2.191 0.653

Bond lengths, start to saddle to product (Å; atoms in order): C3–O4 1.43, 1.64, 3.35; C1–O7 3.86, 1.63, 1.39


C=C(S/C=C\N)C(C)(O)CO → C/C(O)=C(\C)S/C=C\N.C=O (loss of formaldehyde)

Start (Å)
C -1.081 -0.003 1.291
C -0.748 0.320 0.039
S -1.046 -0.731 -1.362
C -1.549 -2.251 -0.654
C -0.666 -3.088 -0.081
N 0.665 -2.827 0.118
C 0.054 1.562 -0.329
C -0.086 2.671 0.694
O -0.384 2.125 -1.562
C 1.528 1.155 -0.484
O 2.062 0.524 0.661
H -0.872 0.674 2.106
H -1.573 -0.938 1.518
H -2.592 -2.514 -0.710
H -1.018 -4.027 0.327
H 1.264 -3.623 0.241
H 1.056 -2.101 -0.465
H 0.411 2.404 1.625
H -1.135 2.885 0.888
H 0.388 3.563 0.291
H -0.291 1.469 -2.260
H 2.115 2.056 -0.656
H 1.618 0.512 -1.368
H 1.420 -0.126 0.966

Saddle point (Å), 146 kJ/mol above the start
C -0.734 -0.029 1.317
C -0.874 0.406 -0.034
S -1.334 -0.636 -1.326
C -1.505 -2.230 -0.645
C -0.485 -2.966 -0.142
N 0.797 -2.608 0.077
C -0.111 1.563 -0.422
C -0.061 2.732 0.531
O -0.285 2.050 -1.718
C 1.485 0.829 -0.402
O 1.775 0.055 0.622
H -0.904 0.747 2.054
H -1.209 -0.975 1.555
H -2.477 -2.682 -0.753
H -0.717 -3.990 0.123
H 1.397 -3.282 0.511
H 1.129 -1.643 0.113
H 0.405 2.443 1.470
H -1.058 3.124 0.725
H 0.538 3.515 0.073
H -0.205 1.319 -2.343
H 2.055 1.765 -0.457
H 1.448 0.321 -1.381
H 0.471 -0.137 1.286

Product (Å), +37 kJ/mol from the start
C -0.414 0.031 1.408
C -0.665 0.493 0.008
S -0.606 -0.724 -1.294
C -1.211 -2.192 -0.558
C -0.355 -3.122 -0.087
N 1.005 -3.051 -0.082
C -0.880 1.765 -0.377
C -0.838 2.988 0.475
O -1.151 2.103 -1.676
C 2.401 0.695 -0.551
O 2.638 -0.339 0.026
H -0.475 0.854 2.115
H -1.153 -0.717 1.698
H -2.273 -2.380 -0.549
H -0.762 -4.046 0.304
H 1.504 -3.682 0.514
H 1.450 -2.161 -0.254
H -0.603 2.766 1.510
H -1.801 3.497 0.430
H -0.090 3.679 0.085
H -1.338 1.288 -2.163
H 2.674 1.666 -0.113
H 1.910 0.710 -1.533
H 0.569 -0.432 1.500

Changing bonds at start, saddle and product (Å; atoms numbered as listed): C7–C10 1.54, 1.76, 3.45; O11–H24 0.96, 1.48, 2.54; C1–H24 2.53, 1.21, 1.09